Computed reactant, transition state and product (electronic energies, gas phase; from a machine-learned potential, ±0.7 kcal/mol)

C=C(C)CC(O)(C#N)COC → C=C(C)C.COCC(=O)C#N

Reactant (Å):
C -0.7 0.3 0.2
O -0.5 1.6 0.5
C -1.6 -0.3 1.2
N -2.4 -0.8 1.9
C 0.6 -0.5 0.2
C -1.4 0.2 -1.2
O -0.5 0.6 -2.2
C -1.1 0.7 -3.4
C 1.4 -0.4 1.4
C 1.1 -1.4 2.6
C 2.3 0.6 1.6
H 0.2 1.7 1.2
H 1.2 -0.1 -0.7
H 0.4 -1.6 -0.0
H -2.2 0.9 -1.2
H -1.7 -0.8 -1.4
H -1.9 1.4 -3.4
H -0.3 1.0 -4.2
H -1.5 -0.3 -3.7
H 0.1 -1.4 2.8
H 1.7 -1.1 3.4
H 1.4 -2.4 2.2
H 2.9 0.7 2.5
H 2.5 1.3 0.7

Transition state (Å), 42 kcal/mol above it:
C -0.8 0.3 0.3
O -0.5 1.4 0.7
C -1.7 -0.5 1.1
N -2.4 -1.1 1.8
C 0.7 -0.9 0.1
C -1.3 0.2 -1.2
O -0.3 0.7 -2.0
C -0.8 0.9 -3.3
C 1.3 -0.5 1.3
C 1.1 -1.3 2.6
C 1.9 0.8 1.4
H 0.8 1.3 1.2
H 1.1 -0.5 -0.8
H 0.2 -1.9 0.1
H -2.2 0.8 -1.3
H -1.5 -0.8 -1.5
H -1.7 1.7 -3.3
H -0.0 1.4 -3.9
H -1.2 0.0 -3.8
H 0.2 -0.8 3.1
H 1.9 -1.2 3.3
H 0.8 -2.3 2.4
H 2.4 1.1 2.3
H 2.4 1.1 0.5

Product (Å), at +14 kcal/mol:
C -1.5 0.7 0.5
O -1.0 1.5 1.1
C -2.2 -0.4 1.1
N -2.8 -1.3 1.6
C 0.9 -1.7 0.1
C -1.5 0.6 -1.0
O -0.7 1.6 -1.6
C -0.7 1.5 -3.0
C 1.3 -0.9 1.1
C 0.9 -1.1 2.5
C 2.1 0.3 0.9
H 1.6 1.2 1.2
H 1.3 -1.5 -0.9
H 0.3 -2.6 0.3
H -2.5 0.7 -1.4
H -1.2 -0.4 -1.3
H -1.7 1.7 -3.4
H -0.0 2.3 -3.3
H -0.3 0.6 -3.3
H 0.3 -0.3 2.9
H 1.7 -1.2 3.1
H 0.2 -2.0 2.6
H 3.1 0.2 1.4
H 2.4 0.5 -0.2

Changing bonds at start, saddle and product (Å; atoms numbered as listed): C1–C5 1.54, 1.90, 3.38; O2–H12 0.97, 1.45, 2.61; C11–H12 2.39, 1.22, 1.09


CC(=O)C/C=C\C(=O)CS → CC(=O)/C=C\C=C(/O)CS ([1,5] hydrogen shift)

Reactant (Å):
C 1.4 0.7 0.7
C 1.2 -0.7 0.8
C -0.1 -1.3 0.4
O -1.1 -0.6 0.1
C -0.1 -2.8 0.3
C 0.5 1.7 0.3
C 0.1 1.6 -1.2
C -1.2 2.2 -1.6
O 0.7 1.0 -2.0
S -0.1 -3.4 2.0
H 2.4 1.0 1.0
H 2.0 -1.3 1.1
H 0.8 -3.2 -0.1
H -1.0 -3.1 -0.2
H 0.9 2.7 0.4
H -0.4 1.7 0.9
H -1.3 2.3 -2.7
H -2.1 1.6 -1.1
H -1.3 3.2 -1.2
H -1.3 -2.9 2.4

Transition state (Å), 29 kcal/mol above it:
C 1.3 0.7 0.7
C 1.3 -0.7 0.4
C 0.1 -1.4 0.3
O -1.0 -0.8 0.2
C 0.0 -2.9 0.5
C 0.1 1.5 0.2
C -0.2 1.5 -1.2
C -0.9 2.7 -1.7
O 0.1 0.6 -2.0
S 0.1 -3.4 2.2
H 2.1 1.1 1.2
H 2.2 -1.3 0.7
H 0.9 -3.3 -0.0
H -0.9 -3.3 0.0
H 0.1 2.4 0.7
H -0.8 0.4 0.4
H -1.0 2.8 -2.7
H -2.0 2.7 -1.3
H -0.5 3.6 -1.3
H -1.0 -2.8 2.6

Product (Å), at +4 kcal/mol:
C 1.2 0.7 0.6
C 1.3 -0.7 0.4
C 0.3 -1.6 0.2
O -1.0 -1.3 0.0
C 0.6 -3.1 0.3
C 0.4 1.8 0.2
C -0.7 1.8 -0.8
C -1.2 3.2 -1.2
O -1.1 0.8 -1.3
S -0.1 -3.8 1.8
H 2.0 1.1 1.2
H 2.2 -1.1 0.6
H 1.6 -3.2 0.4
H 0.1 -3.6 -0.5
H 0.6 2.7 0.6
H -1.1 -0.5 -0.4
H -1.9 3.1 -1.9
H -1.6 3.6 -0.3
H -0.4 3.8 -1.5
H -1.4 -3.4 1.6

Bond lengths, start to saddle to product (Å; atoms in order): C6–H16 1.09, 1.41, 2.78; O4–H16 2.52, 1.22, 0.99